Easiest reactions found, calculated (gas phase, no zero-point energy; products apart; closed-shell steps only; machine-learned potential)

C/N=C(/N)CCF

| product | barrier (kcal/mol) | reaction energy (kcal/mol) |
|---|---|---|
| CNC(=N)CCF | 44.8 ± 0.5 | -2.8 ± 0.5 |

C/N=C/CCOC

| product | barrier (kcal/mol) | reaction energy (kcal/mol) |
|---|---|---|
| CN/C=C/COC | 67.9 ± 0.5 | 3.6 ± 0.5 |
| CNC1CCOC1 | 69.2 ± 2.1 | -10.0 ± 0.5 |
| COC1CCN1C | 75.6 ± 0.5 | 8.2 ± 0.5 |
| [CH2-]/[NH+]=C/CCOC | 76.8 ± 0.5 | 33.1 ± 0.5 |
| C.C/N=C/CC=O | 89.0 ± 2.1 | -0.5 ± 0.5 |
| C=O.CC/C=N/C | 90.0 ± 2.1 | 8.8 ± 0.5 |

C/N=C\CC(=O)OC

| product | barrier (kcal/mol) | reaction energy (kcal/mol) |
|---|---|---|
| C=N[C@@H]1C[C@@]1(O)OC | 59.1 ± 0.6 | 35.0 ± 0.6 |
| C/N=C\C=C(/O)OC | 67.0 ± 0.6 | 21.0 ± 0.6 |
| C=CN=C.COC=O | 68.2 ± 0.6 | 26.0 ± 0.6 |
| C/N=C\C=C=O.CO | 70.6 ± 0.6 | 35.1 ± 0.6 |
| CN[C]CC(=O)OC | 81.7 ± 0.6 | 30.5 ± 0.6 |

C/N=C(/C=O)CC1CCC1

| product | barrier (kcal/mol) | reaction energy (kcal/mol) |
|---|---|---|
| CN[C]CC1CCC1.[C-]#[O+] | 58.9 ± 0.7 | 36.5 ± 0.7 |
| C[NH+]1/C(=C/[O-])CC2CCC21 | 61.1 ± 2.1 | 25.6 ± 0.7 |
| C=C.C=CC/C(C=O)=N\C | 68.7 ± 2.1 | 22.8 ± 0.7 |

C/N=C(\C)SC

| product | barrier (kcal/mol) | reaction energy (kcal/mol) |
|---|---|---|
| CC(=S)N(C)C | 61.0 ± 0.4 | -4.5 ± 0.4 |
| C/C=N\C.C=S | 113.4 ± 0.4 | 35.1 ± 0.4 |

CC/C(Cc1ccc(F)cc1)=N\C

| product | barrier (kcal/mol) | reaction energy (kcal/mol) |
|---|---|---|
| C.C=NC(=C)Cc1ccc(F)cc1 | 83.6 ± 0.9 | 20.9 ± 0.9 |

C/N=C(\C)P(C)C

| product | barrier (kcal/mol) | reaction energy (kcal/mol) |
|---|---|---|
| CNC1(C)CP1C | 60.0 ± 0.6 | 8.6 ± 0.5 |
| C=C([N-]C)[PH+](C)C | 67.1 ± 0.5 | 37.9 ± 0.5 |
| C/P=C(\C)N(C)C | 79.0 ± 0.5 | 11.0 ± 0.5 |
| C/C=N\C.C=PC | 108.7 ± 0.5 | 32.6 ± 0.5 |

C/N=C(\COC)c1ccc(C(F)(F)F)cc1

| product | barrier (kcal/mol) | reaction energy (kcal/mol) |
|---|---|---|
| C=C(NC)c1ccc(C(F)(F)F)cc1.C=O | 55.2 ± 1.1 | 7.3 ± 1.1 |

C/N=C(/C)[Si](C)(C)C

| product | barrier (kcal/mol) | reaction energy (kcal/mol) |
|---|---|---|
| C=C(NC)[Si](C)(C)C | 61.8 ± 0.6 | -1.0 ± 0.6 |
| C[SiH](C)C.[CH2-][N+]#CC | 68.4 ± 0.6 | 54.5 ± 0.6 |
| [CH2-]/[NH+]=C(/C)[Si](C)(C)C | 69.4 ± 0.6 | 27.5 ± 0.6 |
| C.C=NC(C)=[Si](C)C | 81.8 ± 0.6 | 45.7 ± 0.6 |
| C.CC1=NC[Si]1(C)C | 86.2 ± 0.6 | 19.6 ± 0.6 |
| C=NC(=C)[Si](C)(C)C.[H][H] | 86.7 ± 0.6 | 32.7 ± 0.6 |

CC#CC/C(CC(C)=O)=N\C

| product | barrier (kcal/mol) | reaction energy (kcal/mol) |
|---|---|---|
| C/N=C1\C=C=C(C)C(C)(O)C1 | 51.7 ± 0.8 | 17.2 ± 0.8 |

C/N=C(\CB(O)O)C(F)(F)F

| product | barrier (kcal/mol) | reaction energy (kcal/mol) |
|---|---|---|
| C=C(NC)C(F)(F)F.O=BO | 44.8 ± 0.8 | 28.4 ± 0.8 |
| C=C(N(C)B(O)O)C(F)(F)F | 55.8 ± 0.8 | -13.9 ± 0.8 |
| C=NC(=C)C(F)(F)F.OBO | 63.0 ± 0.8 | 36.7 ± 0.8 |
| C=NC(CB(O)O)=C(F)F.F | 101.1 ± 0.8 | 29.4 ± 0.8 |

C#CC/C(Cc1ccccc1)=N/C

| product | barrier (kcal/mol) | reaction energy (kcal/mol) |
|---|---|---|
| CN=C1CC2=C[C@@H]3C=C[C@H]2C=C3C1 | 88.7 ± 0.9 | 59.3 ± 0.9 |